Calculated reactions, lowest barriers found (gas phase, no zero-point energy; reactants and products apart; closed-shell steps only)

{"reactant": "CCC(Cl)=C=O.F[C@@H]1C[C@@H]1Cl", "reactions_kj_mol": [{"product": "CC[C@@]1(Cl)C(=O)C[C@@H](F)[C@H]1Cl", "barrier": 161, "reaction_energy": -281, "error": 3}, {"product": "CC[C@]1(Cl)C(=O)[C@H](F)C[C@@H]1Cl", "barrier": 164, "reaction_energy": -265, "error": 3}, {"product": "CC[C@@H](Cl)C(=O)[C@@]1(F)C[C@@H]1Cl", "barrier": 238, "reaction_energy": -159, "error": 3, "type": "addition"}, {"product": "CC[C@]1(Cl)[C]O[C@H](F)C[C@@H]1Cl", "barrier": 265, "reaction_energy": -12, "error": 9}, {"product": "CC[C@@]1(Cl)[C]O[C@H](F)C[C@@H]1Cl", "barrier": 268, "reaction_energy": -11, "error": 9}, {"product": "CC[C@@](Cl)([C]O)[C@]1(Cl)C[C@H]1F", "barrier": 284, "reaction_energy": 71, "error": 3, "type": "addition"}]}

{"reactant": "C=C[C@@](N)(C=S)[C@@H](O)SCC", "reactions_kj_mol": [{"product": "C=CC(N)(CS)C(=O)SCC", "barrier": 200, "reaction_energy": -80, "error": 3}, {"product": "C=CC(N)(C=O)C=S.CCS", "barrier": 223, "reaction_energy": 75, "error": 3}, {"product": "C=C[C@@]([NH3+])([C-]=S)[C@@H](O)SCC", "barrier": 255, "reaction_energy": 240, "error": 3, "type": "[1,3] hydrogen shift"}, {"product": "C#C.CCSC(O)/C(N)=C/S", "barrier": 256, "reaction_energy": 145, "error": 3, "type": "loss of acetylene"}, {"product": "C#C.CCSC(O)/C([NH3+])=C/[S-]", "barrier": 278, "reaction_energy": 206, "error": 4, "type": "loss of acetylene"}, {"product": "CCS[C@@H]1O[C@@H](C)[C@@]1(N)C=S", "barrier": 320, "reaction_energy": 22, "error": 3}]}

{"reactant": "CC1NC(=O)O1.O=C1ONCS1", "reactions_kj_mol": [{"product": "CC(O)NC(=O)N1CSC(=O)O1", "barrier": 175, "reaction_energy": -101, "error": 4}]}

{"reactant": "COC([SiH3])(Cl)N(C)F", "reactions_kj_mol": [{"product": "C/N=C(\\Cl)OC.F[SiH3]", "barrier": 109, "reaction_energy": -331, "error": 2}, {"product": "C=NC([SiH3])(Cl)OC.F", "barrier": 207, "reaction_energy": -145, "error": 3, "type": "loss of hydrogen fluoride"}, {"product": "CCl.CN(F)C(=O)[SiH3]", "barrier": 242, "reaction_energy": -18, "error": 2, "type": "loss of chloromethane"}]}

{"reactant": "CPC(N)=C=S.N#CSN1CP1", "reactions_kj_mol": [{"product": "CPC(=N)C(=S)C(=N)SN1CP1", "barrier": 115, "reaction_energy": -87, "error": 4, "type": "addition"}]}

{"reactant": "OC1(CBr)CO1", "reactions_kj_mol": [{"product": "O=C(CO)CBr", "barrier": 167, "reaction_energy": -72, "error": 2}, {"product": "Br.O=C1COC1", "barrier": 190, "reaction_energy": 60, "error": 2, "type": "loss of hydrogen bromide"}, {"product": "O=CC(O)CBr", "barrier": 201, "reaction_energy": -66, "error": 2}, {"product": "[CH2-]/[O+]=C(/O)CBr", "barrier": 237, "reaction_energy": 194, "error": 9, "type": "ring opening"}, {"product": "OC/C(O)=C/Br", "barrier": 242, "reaction_energy": -37, "error": 2}, {"product": "OC/C(O)=C\\Br", "barrier": 251, "reaction_energy": -24, "error": 2}, {"product": "O=C(O)CCBr", "barrier": 271, "reaction_energy": -169, "error": 3}, {"product": "COC(=O)CBr", "barrier": 280, "reaction_energy": -109, "error": 2}]}